Lowest calculated barriers found (gas phase, no zero-point energy; products apart; machine-learned potential)

C=CCC(C)(F)C(=C)S
1. C[C@H]1CC(=S)[C@](C)(F)C1; activation energy 35.8 ± 0.7 kcal/mol   ΔE -21.7 ± 0.6 kcal/mol
2. CC1(F)CCCCC1=S; activation energy 37.9 ± 0.6 kcal/mol   ΔE -25.1 ± 0.6 kcal/mol
3. C[C@H]1CC(=S)[C@@](C)(F)C1; activation energy 38.0 ± 0.7 kcal/mol   ΔE -21.4 ± 0.6 kcal/mol
4. C=CCC/C(S)=C(/C)F; activation energy 41.9 ± 0.7 kcal/mol   ΔE 0.9 ± 0.6 kcal/mol
5. C=C1S[C@H](C)C[C@]1(C)F; activation energy 50.1 ± 0.6 kcal/mol   ΔE -22.3 ± 0.6 kcal/mol
6. C=CCC(C)(F)C(C)=S; activation energy 55.3 ± 0.6 kcal/mol   ΔE -5.0 ± 0.6 kcal/mol
7. C=CCC(=C)C(=C)S.F; activation energy 56.9 ± 0.7 kcal/mol   ΔE 15.8 ± 0.6 kcal/mol
8. C=C1SCCCC1(C)F; activation energy 57.9 ± 2.1 kcal/mol   ΔE -21.5 ± 0.7 kcal/mol
9. C=C/C=C(\C)C(=C)S.F; activation energy 59.2 ± 0.6 kcal/mol   ΔE 10.3 ± 0.6 kcal/mol
10. C=C(F)C(=C)S.C=CC; activation energy 65.6 ± 0.6 kcal/mol   ΔE 24.8 ± 0.6 kcal/mol